Calculated reaction energies (gas phase, electronic energies; products apart; ±0.6 kcal/mol)

Reactant: ClC1=NC1(Cl)Cl
Product: N#CC(Cl)(Cl)Cl
Reaction energy: -23.5 kcal/mol

---

Reactant: CC(C)=N/C(N)=C(\C)O
Product: CC1(C)N=C(N)C1(C)O
Reaction energy: -0.5 kcal/mol

Reactant: CC(C)=N/C(N)=C(\C)O
Product: C=C(C)N/C(N)=C(\C)O
Reaction energy: +4.0 kcal/mol

---

Reactant: BC1=CN=CCC1N
Product: BC(/C=N\C=C)=C\N
Reaction energy: +11.0 kcal/mol

Reactant: BC1=CN=CCC1N
Product: BC1=C(N)CCN=C1
Reaction energy: -15.5 kcal/mol

Reactant: BC1=CN=CCC1N
Product: Bc1cccnc1.N
Reaction energy: -16.1 kcal/mol

Reactant: BC1=CN=CCC1N
Product: B[C@H]1C=NC=C[C@@H]1N
Reaction energy: +7.3 kcal/mol

Reactant: BC1=CN=CCC1N
Product: N[C@H]1CC=N[C@@H]2B[C@H]12
Reaction energy: +20.4 kcal/mol

Reactant: BC1=CN=CCC1N
Product: B=C1C=NCCC1N
Reaction energy: +25.6 kcal/mol